Computed barriers and reaction energies (gas phase, no zero-point energy; relative to separate molecules; machine-learned potential, ±4 kJ/mol)

ClCC1=CC[NH:2]1.FC=[C:1]=NCCl>>F/C=[C:1](/[N-]CCl)[NH+:2]1CC=C1CCl
formed C1-N2
activation energy 44 kJ/mol; reaction energy -20 kJ/mol

ClC[C:3]1=C[CH2:4]N1.FC=[C:1]=[N:2]CCl>>F/C=[CH:1]\[N:2](CCl)[C:3]1(CCl)C=[CH:4]N1
broken C4-H5; formed C1-H5, N2-C3
activation energy 171 kJ/mol; reaction energy -138 kJ/mol